Loss of water: 15 computed examples (electronic energies, gas phase; products apart, ions in contact; closed-shell steps only)

barrier, reaction energy in kJ/mol
OC1CCCSN1>>C1=CNSCC1.O  266 ± 2  81 ± 2
CP(CF)CCO>>C=CP(C)CF.O  281 ± 2  53 ± 2
CNC[C@](C)(O)[C@@H](S)Cl>>CN/C=C(/C)C(S)Cl.O  308 ± 3  47 ± 3
CBC(N)(O)P(O)CC>>CBC(=N)P(O)CC.O  262 ± 3  33 ± 3
CCC1=C[C@H](O)[C@@]1(Br)SC>>C/C=C1\C=CC1(Br)SC.O  355 ± 3  70 ± 3
CN(O)CC(=O)C[SiH3]>>C/N=C/C(=O)C[SiH3].O  233 ± 2  -102 ± 2
C[C@H](Cl)[C@@](C)(Cl)/C=C/O>>C#C[C@](C)(Cl)[C@H](C)Cl.O  340 ± 3  130 ± 3
CC1=C[C@](N)(O)[C@@](C)(CN)O1>>CC1=CC(=N)C(C)(CN)O1.O  187 ± 3  13 ± 3
OC[C@H]1C[C@@H]2[C@H](S)[C@H]12>>C=C1C[C@@H]2[C@H](S)[C@H]12.O  315 ± 2  51 ± 2
CC(C)[C@]1(F)C[C@@H](Cl)[C@]1(N)O>>CC(C)[C@]1(F)C[C@@H](Cl)C1=N.O  258 ± 3  77 ± 3
CNC[C@](C)(O)[C@@H](S)Cl>>CNC/C(C)=C(/S)Cl.O  265 ± 3  64 ± 3
CC[CH+]/C=C/CO>>C=C[CH+]/C=C\C.O  250 ± 1  14 ± 1
O[C@]1(Cl)CC=CN[C@]1(Cl)CBr>>ClC1=CC=CNC1(Cl)CBr.O  313 ± 3  34 ± 3
OC1CC(F)=CO1>>Fc1ccoc1.O  265 ± 2  9 ± 2
CCC1=N[C@H]1[C@H](Cl)CO>>C=C(Cl)C1N=C1CC.O  314 ± 3  56 ± 3